Computed reactions and barriers (gas phase, no zero-point energy; reactants and products apart; closed-shell steps only)

C[C:1](C)([NH2:2])[CH2:3]C(F)=[C:4]=O>>C[C:1](C)=[NH:2].O=[CH:4]C(F)=[CH2:3]
broken C1–C3, N2–H5; formed C4–H5
energy change 3.9 ± 0.6 kcal/mol; activation energy 51.0 ± 0.7 kcal/mol


CC(S)O[SiH3:1].Cn1[c:2](C)nc(O)[cH:3]1>>C[C@@H](S)O[SiH2:1][C@H:3]1C(O)=N[C@H:2](C)N1C
broken Si1–H4; formed Si1–C3, H4–C2
energy change -8.0 ± 0.9 kcal/mol; activation energy 35.0 ± 0.9 kcal/mol

CC(S)O[SiH3:1].Cn1[c:2](C)nc(O)[cH:3]1>>C[C@@H](S)O[SiH2:1][C@:2]1(C)N=C(O)[CH2:3]N1C
broken Si1–H4; formed Si1–C2, H4–C3
energy change -7.6 ± 0.9 kcal/mol; activation energy 36.9 ± 0.9 kcal/mol


C(=[NH:3])=[C:4]1OCS1.C[C:1]1=[CH:2]SSC1>>C[C:1]1([C:4]2(C#[N:3])OCS2)CSS[CH2:2]1
broken N3–H5; formed C1–C4, C2–H5
energy change -56.8 ± 0.8 kcal/mol; activation energy 12.9 ± 1.0 kcal/mol


C[C@H]1O[Si](N)(N)[C@@H:1]2[C@H:2](C)[C@H:3]12>>CC1O[Si](N)(N)[CH:1]=[C:3]1[CH2:2]C
broken C1–C2, C3–H4; formed C2–H4
energy change -18.1 ± 0.7 kcal/mol; activation energy 55.7 ± 2.1 kcal/mol


CB(C)[CH:3]([S:2][S:1]C)[SiH3:4]>>CB(C)[CH:3]=[S:2].C[S:1][SiH3:4]
broken S1–S2, C3–Si4; formed S1–Si4
energy change 22.0 ± 0.6 kcal/mol; activation energy 36.8 ± 0.6 kcal/mol

C[B:2](C([SiH3])SS[CH3:1])[CH3:3]>>C[B:2]1C([SiH3])SS[CH2:1]1.[CH4:3]
broken C1–H4, B2–C3; formed C1–B2, C3–H4
energy change 4.4 ± 0.6 kcal/mol; activation energy 45.3 ± 0.6 kcal/mol

C[B:3](C)[CH:2]([SiH3])SS[CH3:1]>>C[B:3](C)[CH2:1]SS[CH2:2][SiH3]
broken C1–H4, C2–B3; formed C1–B3, C2–H4
energy change 3.6 ± 0.6 kcal/mol; activation energy 52.0 ± 0.6 kcal/mol

CB(C)[CH:3]([SiH3])[S:2][S:1]C>>CB(C)[C:3]([SiH3])=[S:2].C[SH:1]
broken S1–S2, C3–H4; formed S1–H4
energy change 31.2 ± 0.6 kcal/mol; activation energy 54.1 ± 0.6 kcal/mol

CS[S:1][CH:2](B(C)C)[SiH3:3]>>CS[S:1][SiH2:3][CH2:2]B(C)C
broken S1–C2, Si3–H4; formed S1–Si3, C2–H4
energy change -24.2 ± 0.6 kcal/mol; activation energy 66.0 ± 0.6 kcal/mol

CB(C)C([SiH3])[S:3][S:2][CH3:1]>>CB(C)C([SiH3])[SH:3].[CH2:1]=[S:2]
broken C1–H4, S2–S3; formed S3–H4
energy change 32.8 ± 0.6 kcal/mol; activation energy 70.5 ± 0.6 kcal/mol


C=[C:1]=C(S)C=[CH2:2].OC1O[CH:3]=[C:4]1F>>C=[C:1]1C(S)=C[CH2:2][C@:4]2(F)[C@@H](O)O[C@H:3]12
formed C1–C3, C2–C4
energy change -79.3 ± 0.8 kcal/mol; activation energy 16.3 ± 0.9 kcal/mol

C=C[C:2](S)=C=[CH2:1].OC1O[CH:3]=[C:4]1F>>C=C[C@:2](S)(C#[CH:1])[C@H:3]1O[C@H](O)[C@@H:4]1F
broken C1–H5; formed C2–C3, H5–C4
energy change -33.4 ± 0.8 kcal/mol; activation energy 34.0 ± 0.8 kcal/mol


C1N[N:2]=C([OH:1])O1.CC[C:3]1=[P:5]2(C)O[C:4]12C>>CC[C@@H:3]1[C@@:4](C)([N:2]2NCOC2=[O:1])O[P:5]1C
broken O1–H6, C4–P5; formed N2–C4, H6–C3
energy change -36.2 ± 1.0 kcal/mol; activation energy 18.1 ± 1.0 kcal/mol

C1N[N:2]=C([OH:1])O1.CC[C:3]1=[P:6]2(C)[C:4]1(C)[O:5]2>>CC[C:3]#[C:4]C.C[P:6]([N:2]1NCOC1=[O:1])[OH:5]
broken O1–H7, C3–P6, C4–O5, C4–P6; formed N2–P6, H7–O5
energy change -19.2 ± 1.0 kcal/mol; activation energy 30.6 ± 1.0 kcal/mol


CCC/C(=C(C)/[C:2](=C/[SiH3])[CH3:3])[OH:1]>>CCCC(C(C)=[C:2]=C[SiH3])=[O:1].[CH4:3]
broken O1–H4, C2–C3; formed C3–H4
energy change 16.2 ± 0.8 kcal/mol; activation energy 74.3 ± 0.8 kcal/mol

CC(=C\[SiH3])/C(=C(\O)[CH2:2][CH2:1]C)[CH3:3]>>C/C(=C\[SiH3])C(C(O)=[CH2:2])=[CH2:3].C[CH3:1]
broken C1–C2, C3–H4; formed C1–H4
energy change 23.7 ± 0.8 kcal/mol; activation energy 76.0 ± 2.1 kcal/mol

CC[CH2:1]/[C:2](=C(C)/C(C)=C/[SiH3])[OH:3]>>CC(/C(C)=C/[SiH3])=[C:2]=[O:3].CC[CH3:1]
broken C1–C2, O3–H4; formed C1–H4
energy change 15.3 ± 0.8 kcal/mol; activation energy 93.2 ± 0.8 kcal/mol